Calculated reactions, lowest barriers found (electronic energies, gas phase; relative to separate molecules; products apart, ions in contact; closed-shell steps only; machine-learned potential)

C=CCSC=S.C[C@@H](N)[C@@H]1CS1
→ C[C@@H](NCCCSC=S)[C@@H]1CS1: activation energy 52.3 ± 0.8 kcal/mol; ΔE -18.5 ± 0.8 kcal/mol

CN(Cl)C1=CC1O
→ C/N=C(Cl)/C=C\O: activation energy 22.1 ± 0.5 kcal/mol; ΔE -74.9 ± 0.5 kcal/mol
→ C/N=C(Cl)/C=C/O: activation energy 22.6 ± 0.6 kcal/mol; ΔE -67.2 ± 0.5 kcal/mol
→ CN=C=CC=[OH+].[Cl-]: activation energy 28.6 ± 0.5 kcal/mol; ΔE -53.8 ± 0.5 kcal/mol
→ C=C(C=O)N(C)Cl: activation energy 33.4 ± 0.5 kcal/mol; ΔE -38.0 ± 0.5 kcal/mol

C[Si@@H]1N[C@@]1(C)NO
→ C/C(=[NH+]/[O-])[SiH](C)N: activation energy 13.2 ± 0.5 kcal/mol; ΔE -33.7 ± 0.5 kcal/mol
→ CC(=N)N[SiH](C)O: activation energy 20.4 ± 0.5 kcal/mol; ΔE -112.7 ± 0.5 kcal/mol
→ C/C(=N/O)[SiH](C)N: activation energy 45.6 ± 0.5 kcal/mol; ΔE -40.7 ± 0.5 kcal/mol
→ CC1=N[SiH]1C.NO: activation energy 53.1 ± 0.5 kcal/mol; ΔE +18.5 ± 0.5 kcal/mol

C=C1ON=CCC=C1CN
→ CC12NCC1=CCC=NO2: activation energy 62.3 ± 2.1 kcal/mol; ΔE +10.8 ± 0.7 kcal/mol
→ C=C/C(=C\C=C/N=O)CN: activation energy 64.1 ± 2.1 kcal/mol; ΔE +15.7 ± 2.1 kcal/mol
→ C=C1ON=C[C@@H]2C[C@]12CN: activation energy 64.2 ± 0.7 kcal/mol; ΔE +1.4 ± 0.7 kcal/mol
→ C=C1OC(=N)CC=C1CN: activation energy 69.7 ± 0.7 kcal/mol; ΔE -45.5 ± 0.7 kcal/mol

C/C(C=O)=C1\CC1N
→ C=C(C=N)/C(C)=C\O: activation energy 13.0 ± 0.6 kcal/mol; ΔE -20.7 ± 0.6 kcal/mol
→ C=C1C(C)=COC1N: activation energy 19.6 ± 0.6 kcal/mol; ΔE -27.2 ± 0.6 kcal/mol
→ C/C(=C/O)[C@@]12C[C@@H]1N2: activation energy 41.2 ± 0.6 kcal/mol; ΔE +20.9 ± 0.6 kcal/mol
→ C/C(=C/O)C1=C(N)C1: activation energy 49.7 ± 0.6 kcal/mol; ΔE +12.8 ± 0.6 kcal/mol
→ C=C1[C@@H](O)[C@@]12C[C@@H]2N: activation energy 67.2 ± 2.1 kcal/mol; ΔE +30.5 ± 0.6 kcal/mol
→ C/C(=C/O)C1=CC1N: activation energy 72.8 ± 0.6 kcal/mol; ΔE +11.8 ± 0.6 kcal/mol

CCC#CC(N)(Br)N(C)O
→ CCC#C/C(N)=[N+](/C)O.[Br-]: activation energy 10.4 ± 0.7 kcal/mol; ΔE -8.1 ± 0.8 kcal/mol
→ C=NC(N)(Br)C#CCC.O: activation energy 64.6 ± 0.7 kcal/mol; ΔE -21.1 ± 0.7 kcal/mol
→ CC/C=C1/ON(C)C1(N)Br: activation energy 76.7 ± 0.7 kcal/mol; ΔE -8.5 ± 0.7 kcal/mol